Partners for CC#CC1CN1: lowest computed barriers found (gas phase, electronic energies; relative to separate molecules; closed-shell steps only; ±3 kJ/mol)

- cyclopentadiene → CC1=C([C@@H]2CN2)[C@H]2C=C[C@@H]1C2 (barrier 94 kJ/mol, reaction energy -132 kJ/mol)
- N,N-dimethylvinylamine → C=C=C(CCN(C)C)C1CN1 (barrier 138 kJ/mol, reaction energy -69 kJ/mol)
- hydrogen cyanide → C=C=C(C=N)C1CN1 (barrier 143 kJ/mol, reaction energy -37 kJ/mol)
- formic acid → C/C=C(/OC=O)C1CN1 (barrier 146 kJ/mol, reaction energy -98 kJ/mol)
- hydrogen fluoride → CC#CC(F)CN (barrier 170 kJ/mol, reaction energy -99 kJ/mol)
- ethanol → CCO/C(C)=C/C1CN1 (barrier 206 kJ/mol, reaction energy -129 kJ/mol)
- hydrazine → C/C=C(/NN)C1CN1 (barrier 252 kJ/mol, reaction energy -151 kJ/mol)